Loss of ethylene: 6 computed examples (gas phase, electronic energies; products apart; closed-shell steps only; from a machine-learned potential, ±0.6 kcal/mol)

(reaction energy; kcal/mol)
CCO/C(C)=C(/C)CC>>C=C.CCC(C)C(C)=O  4.3
CCCNCCO>>C=C.CNCCO  27.2
CCOC(F)(C=N)SC>>C=C.CSC(O)(F)C=N  15.4
CCC/N=C\CN>>C=C.C=NCCN  25.5
CCO/C=C(/Br)C(F)=C=O>>C=C.O=C=C(F)C(Br)C=O  10.9
CCSC(C)C(=O)CC>>C=C.CCC(=O)C(C)S  25.8